Loss of hydrogen cyanide, calculated barrier and reaction energy (electronic energies, gas phase; products apart; closed-shell steps only; from a machine-learned potential)

barrier, reaction energy in kcal/mol
CC(C=N)C(=N)N | C#N.CCC(=N)N | 98 ± 1 | 10 ± 1
C=NP(C)/C(C)=C1/CO1 | C#N.C/P=C(/C)C1CO1 | 43 ± 1 | 7 ± 1
CC(C)COCCC#N | C#N.C=COCC(C)C | 87 ± 2 | 26 ± 1
C=NC/C(C)=C\OCC | C#N.C=C(C)COCC | 48 ± 1 | 3 ± 1
C=NN(C#CN)N=N | C#N.NC#C/N=N/N | 42 ± 1 | -15 ± 1
C=NN=C=CN | C#N.N#CCN | 16 ± 1 | -43 ± 1